Computed reactions, easiest found (gas phase, no zero-point energy; reactants and products apart; machine-learned potential)

CN[C@H](C)[C@H](N)Cl
  CNC(C)C=N.Cl   activation energy 21.9 ± 0.5 kcal/mol, ΔE = 20.2 ± 0.5 kcal/mol
  CN/C(C)=C\N.Cl   activation energy 29.1 ± 0.5 kcal/mol, ΔE = 18.8 ± 0.5 kcal/mol
  C[NH2+]C(C)[C-](N)Cl   activation energy 65.8 ± 0.5 kcal/mol, ΔE = 59.6 ± 0.5 kcal/mol
  C=CC(N)Cl.CN   activation energy 76.7 ± 0.5 kcal/mol, ΔE = 23.7 ± 0.5 kcal/mol
  CN/C(C)=C/N.Cl   activation energy 81.8 ± 0.5 kcal/mol, ΔE = 20.6 ± 0.5 kcal/mol

C/C=N\[C@H]1C[C@@H]1P
  CC/N=C/CC=P   activation energy 47.3 ± 0.6 kcal/mol, ΔE = -6.5 ± 0.5 kcal/mol
  C/C=N\CCC=P   activation energy 60.0 ± 2.1 kcal/mol, ΔE = -4.2 ± 0.5 kcal/mol
  C/C=N\C(C)C=P   activation energy 72.4 ± 2.1 kcal/mol, ΔE = -5.5 ± 0.5 kcal/mol

CCC(=C=NO)OC
  CCC(O)(C#N)OC   activation energy 24.3 ± 0.7 kcal/mol, ΔE = -62.0 ± 0.6 kcal/mol
  C=[O+][C-](/C=N\O)CC   activation energy 41.4 ± 0.6 kcal/mol, ΔE = 26.5 ± 2.1 kcal/mol
  CC/C(=C/N=O)OC   activation energy 48.0 ± 0.7 kcal/mol, ΔE = -7.8 ± 0.6 kcal/mol
  C=O.CCC#CNO   activation energy 61.9 ± 0.6 kcal/mol, ΔE = 28.1 ± 0.6 kcal/mol

CNC[C@H](O)[C@@](C)(O)Cl
  CNCC(O)C(C)=O.Cl   activation energy 32.3 ± 0.6 kcal/mol, ΔE = 9.9 ± 0.6 kcal/mol
  CNC/C(O)=C(\C)O.Cl   activation energy 43.0 ± 0.6 kcal/mol, ΔE = 16.8 ± 0.6 kcal/mol
  CN/C=C\C(C)(O)Cl.O   activation energy 73.8 ± 0.6 kcal/mol, ΔE = 11.4 ± 0.6 kcal/mol
  CNC/C(O)=C(/C)Cl.O   activation energy 82.8 ± 0.6 kcal/mol, ΔE = 15.2 ± 0.6 kcal/mol
  C=C(Cl)C(O)CNC.O   activation energy 84.7 ± 0.6 kcal/mol, ΔE = 21.7 ± 0.6 kcal/mol
  CC(O)(Cl)C=O.CNC   activation energy 95.7 ± 0.6 kcal/mol, ΔE = 19.8 ± 0.6 kcal/mol

C=C1C=COPC1=C=O
  O=C1CC2=C1POC=C2   activation energy 31.0 ± 0.6 kcal/mol, ΔE = 7.2 ± 0.6 kcal/mol
  C=C1C=COP=C1C=O   activation energy 37.9 ± 0.6 kcal/mol, ΔE = -5.3 ± 0.6 kcal/mol
  C=C1C(=P)C(=O)C1C=O   activation energy 56.0 ± 0.6 kcal/mol, ΔE = 29.3 ± 0.6 kcal/mol
  CC12C=COP1C2=C=O   activation energy 72.6 ± 2.1 kcal/mol, ΔE = 4.3 ± 0.6 kcal/mol

CC(=O)SN=O.CCPC(O)O
  CC(=O)S.CCP(N=O)C(O)O   activation energy 26.0 ± 0.8 kcal/mol, ΔE = -3.8 ± 2.2 kcal/mol
  CCPC(O)OC(C)=O.O=NS   activation energy 38.0 ± 0.9 kcal/mol, ΔE = -9.4 ± 0.8 kcal/mol
  CCP[C@H](O)O[C@](C)(O)SN=O   activation energy 41.6 ± 0.8 kcal/mol, ΔE = -5.1 ± 0.8 kcal/mol
  CCP(OC(C)SN=O)C(O)O   activation energy 52.0 ± 0.8 kcal/mol, ΔE = -21.2 ± 0.8 kcal/mol